ClCC1CO1 with 6 partners: lowest computed barriers found (electronic energies, gas phase; relative to the pair in contact; products in contact; ±0.5 kcal/mol)

- methoxide → CO.Cl[CH-]C1CO1 (barrier 4.3 kcal/mol, reaction energy 2.4 kcal/mol)
- hydroxide → Cl[CH-]C1CO1.O (barrier 4.8 kcal/mol, reaction energy 0.7 kcal/mol)
- cyanomethanide → N#CCCC([O-])CCl (barrier 11.5 kcal/mol, reaction energy -43.1 kcal/mol)
- borohydride → B.CC1CO1.[Cl-] (barrier 16.9 kcal/mol, reaction energy -15.4 kcal/mol)
- azide ion → [N-]=[N+]=NCC([O-])CCl (barrier 17.7 kcal/mol, reaction energy -1.0 kcal/mol)
- acetylium → C=CCCl.[O+]#CCO (barrier 54.1 kcal/mol, reaction energy 0.5 kcal/mol)